Ring closure (ring of 4), calculated (electronic energies, gas phase; closed-shell steps only; ±0.6 kcal/mol)

(barrier; kcal/mol)
C=C=C(Cl)C(=C)C>>C=C1CC(C)=C1Cl  33.9
C=C(F)C(C(C)=N)=C(C)C>>C=C(F)C1=C(C)NC1(C)C  39.3
C/C=C/C(N)=C(/F)SC>>CS[C@]1(F)C(N)=C[C@@H]1C  39.7
C=C/C=C/C(O)=S>>C=CC1C=C(O)S1  40.2
C=CC(=C)C=N>>N=CC1=CCC1  44.9
CC/C(O)=C/C=C/N>>CC[C@]1(O)C=C[C@H]1N  48.2
B/C=C(N)/C(=C\F)CN>>B[C@H]1C(N)=C(CN)[C@H]1F  49.8
C=C(O[SiH3])/C(C)=C(/C)N>>CC1=C(O[SiH3])CC1(C)N  49.9
C=C1NCC2SC=C12>>C1C2=C3[C@@H]1S[C@H]3CN2  59.3
C=C1C=CSC(C)=N1>>CC12CC(=N1)C=CS2  75.8